Isomers, calculated energies in kcal/mol (electronic energies, gas phase; best shapes found; from a machine-learned potential, ±0.6 kcal/mol)

| isomer | energy |
|---|---|
| C=C1B(C)CCC1F | 0.0 |
| C=C1B[C@@H](C)C[C@H]1F | 12.9 |
| C=C1[C@@H](BC)C[C@H]1F | 32.1 |
| CBC1CC=C1CF | 36.4 |